[R]c1ccnc(O)c1: calculated barriers for 11 substituents R (gas phase, electronic energies; closed-shell steps only; lowest routes found; machine-learned potential, ±0.6 kcal/mol)

R = difluoromethyl: Oc1cc(C(F)F)ccn1 → OC1=NC=C=C(C(F)F)C1

barrier, reaction energy (kcal/mol)
R = acetoxy, 110, 70
R = chloromethyl, 111, 71
R = fluoro, 114, 72
R = dimethylphosphino, 114, 69
R = mercapto, 115, 69
R = chloro, 116, 71
R = cyclobutyl, 113, 72
R = dihydroxyboryl, 115, 67
R = amino, 111, 69
R = bromo, 115, 71
R = difluoromethyl, 113, 70